Isomers by computed energy, kcal/mol (gas phase, electronic energies; best shapes found; ±0.6 kcal/mol)

C=C1CC(C)(Cl)N1C < CN1[C]CCC1(C)Cl < C#CN(C)C(C)(C)Cl
0, 13, 20

---

O=C(O)COCc1cccs1 < O=C1COC[C@H]2SC=C[C@@H]2O1 < OC1(O)COC=C2SC=CC21
0, 17, 20

---

CCc1nccs1 < C=C1CSC=CN1 < C1=CSC2(CC2)N1 < [S-]/C=C\[NH+]=C1CC1 < C1=C[SH+]C2(CC2)[N-]1
0, 22, 41, 70, 79

---

C/C(=N\S[C@](N)(F)Br)[C@@H](C)N ≈ C/C(=N/S[C@](N)(F)Br)[C@@H](C)N < C=C[C@](C)(N)NS[C@](N)(F)Br < C[C@H]1N[C@]1(C)NS[C@](N)(F)Br
0, 0, 6, 16

---

CCO[C@H]1C=NC[C@H]1C < CCO/C=C1/CCNC1 < C=C1CNCC1OCC < C=NC/C(C)=C\OCC < C=NC[C@H](C)[C@H]1CCO1
0, 9, 11, 19, 22

---

CC/C(C)=C(/C)F < CC(F)C1(C)CC1 < CC[C@]1(C)C[C@H]1F
0, 7, 12